[R]C=CN(C)C with cyclopentadiene ([4+2] cycloaddition): calculated barriers for 5 substituents R (electronic energies, gas phase; relative to separate molecules; lowest routes found; ±4 kJ/mol)

R = hydroxymethyl: C1=CCC=C1.CN(C)/C=C/CO → CN(C)[C@H]1[C@H](CO)[C@@H]2C=C[C@H]1C2

R,barrier / kJ/mol,reaction energy / kJ/mol
acetoxy,93,-115
H,99,-95
trifluoromethyl,101,-89
hydroxymethyl,104,-92
cyano,107,-80